Partners for C=CC(C)=O: lowest computed barriers found (gas phase, no zero-point energy; relative to the pair in contact; products in contact; machine-learned potential)

| partner | products | barrier (kcal/mol) | reaction energy (kcal/mol) |
|---|---|---|---|
| methoxide | C=CC(=C)[O-].CO | 2.3 ± 0.3 | -13.7 ± 0.3 |
| hydroxide | C=CC(=C)[O-].O | 3.2 ± 0.2 | -19.3 ± 0.3 |
| fluoride | C=CC(=C)[O-].F | 5.9 ± 0.4 | 4.0 ± 0.4 |
| hydroperoxide ion | OO.[CH-]=CC(C)=O | 6.8 ± 0.3 | -0.4 ± 0.3 |
| acetaldehyde enolate | C=COC/C=C(\C)[O-] | 9.3 ± 0.3 | 5.6 ± 0.3 |
| cyanide | C/C([O-])=C\CC#N | 12.1 ± 0.5 | -5.5 ± 0.5 |
| methanethiolate | C=CC(=C)[O-].CS | 14.9 ± 0.5 | 13.5 ± 0.5 |
| azide ion | CC(=O)C1CN=N[N-]1 | 16.8 ± 0.6 | -0.2 ± 0.6 |
| dihydrogen phosphate | C/C([O-])=C\COP(=O)(O)O | 18.8 ± 0.7 | 16.2 ± 0.7 |